Computed reactions and barriers (electronic energies, gas phase; closed-shell steps only; ±0.8 kcal/mol)

C=C/C=N/O[C:1]1=[C:2](C)[CH2:3]CC1 → C=C/C=N/O[C@@:1]12CC[C@@H:3]1[C@@H:2]2C (rearrangement): broken C3–H4; formed C1–C3, C2–H4; barrier 82.2 kcal/mol   energy change 31.6 kcal/mol

C=C/C=N/O[C:1]1=[C:2](C)CC[CH2:3]1 → C=C/C=N/O[C@H:1]1[C@:2]2(C)CC[C@H:3]12 (rearrangement): broken C3–H4; formed C1–H4, C2–C3; barrier 84.8 kcal/mol   energy change 32.8 kcal/mol